Easiest reactions found, calculated (electronic energies, gas phase; products apart; machine-learned potential, ±0.7 kcal/mol)

Reactant: C=CC(C)(OCC)SCO
Product: C/C=C(\C)SCO.CC=O
Barrier: 42.0 kcal/mol
Reaction energy: +2.2 kcal/mol

Reactant: C=CC(C)(OCC)SCO
Product: C=CC(C)(S)OCC.C=O
Barrier: 56.2 kcal/mol
Reaction energy: +17.3 kcal/mol

Reactant: C=CC(C)(OCC)SCO
Product: CCO[C@@]1(C)SCO[C@H]1C
Barrier: 61.3 kcal/mol
Reaction energy: -15.8 kcal/mol

Reactant: C=CC(C)(OCC)SCO
Product: CCOC1(C)CCOCS1
Barrier: 65.1 kcal/mol
Reaction energy: -10.2 kcal/mol

Reactant: C=CC(C)(OCC)SCO
Product: C=S.CCO/C(C)=C\CO
Barrier: 66.8 kcal/mol
Reaction energy: +24.6 kcal/mol


Reactant: CCN(/C=C(/F)OC)NC
Product: C=N.CC/N=C/C(F)OC
Barrier: 42.4 kcal/mol
Reaction energy: -13.1 kcal/mol


Reactant: CNC1=NC[C@@H](C)[C@H]1C
Product: C/N=C1/NC[C@@H](C)[C@H]1C
Barrier: 52.0 kcal/mol
Reaction energy: +3.1 kcal/mol

Reactant: CNC1=NC[C@@H](C)[C@H]1C
Product: C.CNC1=CC(C)C=N1
Barrier: 83.6 kcal/mol
Reaction energy: +22.8 kcal/mol

Reactant: CNC1=NC[C@@H](C)[C@H]1C
Product: CCC(C)CN=C=NC
Barrier: 93.3 kcal/mol
Reaction energy: +20.5 kcal/mol

Reactant: CNC1=NC[C@@H](C)[C@H]1C
Product: C=C[C@@H](C)[C@@H](N=C)NC
Barrier: 97.3 kcal/mol
Reaction energy: +33.8 kcal/mol


Reactant: C[BH2-]O/C(C)=[NH+]\C1CS1
Product: CBO/C(C)=N\CCS
Barrier: 24.3 kcal/mol
Reaction energy: -29.7 kcal/mol

Reactant: C[BH2-]O/C(C)=[NH+]\C1CS1
Product: BOC(C)(C)NC1CS1
Barrier: 37.2 kcal/mol
Reaction energy: -12.7 kcal/mol

Reactant: C[BH2-]O/C(C)=[NH+]\C1CS1
Product: C1=CS1.C[BH2-][OH+]C(C)=N
Barrier: 86.0 kcal/mol
Reaction energy: +76.2 kcal/mol

Reactant: C[BH2-]O/C(C)=[NH+]\C1CS1
Product: BC.C.O=C=NC1CS1
Barrier: 96.9 kcal/mol
Reaction energy: +34.7 kcal/mol